Easiest reactions found, calculated (electronic energies, gas phase; reactants and products apart; ±3 kJ/mol)

Start: CC(C)=CC1=NCOC1
* CC1(C)C=C2COCN21, barrier 223 kJ/mol, ΔE = 142 kJ/mol  (ring closure (ring of 4))
* CC(C)=Cc1cocn1.[H][H], barrier 229 kJ/mol, ΔE = 61 kJ/mol  (loss of hydrogen)
* C=NC(C=O)C=C(C)C, barrier 258 kJ/mol, ΔE = 52 kJ/mol


Start: C#CC1C=C1.CNC(C)O
* CC(O)[NH+](C)/C=[C-]/C1C=C1, barrier 138 kJ/mol, ΔE = 115 kJ/mol  (addition)
* CNC(C)O/C=C/C1C=C1, barrier 206 kJ/mol, ΔE = -122 kJ/mol  (addition)